Computed barriers and reaction energies (electronic energies, gas phase; reactants and products apart)

COC/[CH:1]=C/C(OC)=[O:2].C[NH2:3] → COC[CH:1](/C=C(/OC)[OH:2])[NH:3]C (addition): broken N3-H4; formed C1-N3, O2-H4; barrier 67 ± 3 kJ/mol; ΔE 17 ± 3 kJ/mol

COC/C=C/[C:1](OC)=[O:2].C[NH2:3] → COC/C=C/[C:1](OC)([OH:2])[NH:3]C (addition): broken N3-H4; formed C1-N3, O2-H4; barrier 165 ± 3 kJ/mol; ΔE 23 ± 3 kJ/mol

* * *

C=C/C=[CH:1]\C(=O)OC.C[NH2:2] → [CH2-]/C=C\[CH:1](C(=O)OC)[NH2+:2]C (addition): formed C1-N2; barrier 139 ± 3 kJ/mol; ΔE 137 ± 3 kJ/mol

COC(=O)/[CH:2]=C\C=[CH2:1].N[CH3:3] → COC(=O)[CH:2](/C=C\[CH3:1])[CH2:3]N (addition): broken C3-H4; formed C1-H4, C2-C3; barrier 200 ± 9 kJ/mol; ΔE -89 ± 3 kJ/mol

COC(=O)/[CH:1]=C\C=[CH2:2].C[NH2:3] → COC(=O)[CH2:1]/C=C/[CH2:2][NH:3]C (addition): broken N3-H4; formed C1-H4, C2-N3; barrier 232 ± 3 kJ/mol; ΔE -56 ± 3 kJ/mol

* * *

CO[C:1](/C=C\B(O)O)=[O:2].C[NH2:3] → CO[C:1](/C=C\B(O)O)([OH:2])[NH:3]C (addition): broken N3-H4; formed C1-N3, O2-H4; barrier 184 ± 3 kJ/mol; ΔE 18 ± 3 kJ/mol

* * *

COC(=O)/[CH:2]=[CH:1]/CN.C[NH2:3] → COC(=O)[CH:2]([CH2:1]CN)[NH:3]C (addition): broken N3-H4; formed C1-H4, C2-N3; barrier 196 ± 3 kJ/mol; ΔE -74 ± 3 kJ/mol

COC(/C=[CH:1]/CN)=[O:2].N[CH3:3] → CO/C(=C/[CH:1](CN)[CH2:3]N)[OH:2] (addition): broken C3-H4; formed C1-C3, O2-H4; barrier 249 ± 3 kJ/mol; ΔE 13 ± 3 kJ/mol

* * *

COC(=O)[CH:2]=[CH2:1].C[NH2:3] → COC(=O)[CH2:2][CH2:1][NH:3]C (addition): broken N3-H4; formed C1-N3, C2-H4; barrier 140 ± 2 kJ/mol; ΔE -77 ± 2 kJ/mol

C=C[C:1](OC)=[O:2].C[NH2:3] → C=C[C:1](OC)([OH:2])[NH:3]C (addition): broken N3-H4; formed C1-N3, O2-H4; barrier 163 ± 2 kJ/mol; ΔE 19 ± 2 kJ/mol

C=C[C:1](=O)[O:2]C.C[NH2:3] → C=C[C:1](=O)[NH:3]C.C[OH:2] (exchange): broken C1-O2, N3-H4; formed C1-N3, O2-H4; barrier 164 ± 2 kJ/mol; ΔE -6 ± 2 kJ/mol

COC(=O)[CH:2]=[CH2:1].C[NH2:3] → COC(=O)[CH:2]([CH3:1])[NH:3]C (addition): broken N3-H4; formed C1-H4, C2-N3; barrier 197 ± 2 kJ/mol; ΔE -86 ± 2 kJ/mol

COC(C=[CH2:1])=[O:2].N[CH3:3] → CO/C(=C/[CH2:1][CH2:3]N)[OH:2] (addition): broken C3-H4; formed C1-C3, O2-H4; barrier 259 ± 2 kJ/mol; ΔE 2 ± 2 kJ/mol

* * *

COC(=O)/[CH:2]=[CH:1]/S.C[NH2:3] → COC(=O)[CH2:2][CH:1](S)[NH:3]C (addition): broken N3-H4; formed C1-N3, C2-H4; barrier 146 ± 3 kJ/mol; ΔE -76 ± 3 kJ/mol

C[NH2:3].C[O:2][C:1](=O)/C=C/S → C[NH:3][C:1](=O)/C=C/S.C[OH:2] (exchange): broken C1-O2, N3-H4; formed C1-N3, O2-H4; barrier 178 ± 3 kJ/mol; ΔE -5 ± 3 kJ/mol

COC(=O)/[CH:2]=[CH:1]/S.C[NH2:3] → COC(=O)[CH:2]([CH2:1]S)[NH:3]C (addition): broken N3-H4; formed C1-H4, C2-N3; barrier 218 ± 3 kJ/mol; ΔE -64 ± 3 kJ/mol

COC(/C=[CH:1]/S)=[O:2].N[CH3:3] → CO/C(=C/[CH2:1]S)[O:2][CH2:3]N (addition): broken C3-H4; formed C1-H4, O2-C3; barrier 233 ± 3 kJ/mol; ΔE 53 ± 3 kJ/mol

* * *

COC(=O)/[CH:2]=[CH:1]/OC(C)=O.C[NH2:3] → COC(=O)[CH2:2][CH:1](OC(C)=O)[NH:3]C (addition): broken N3-H4; formed C1-N3, C2-H4; barrier 145 ± 4 kJ/mol; ΔE -104 ± 4 kJ/mol

COC(=O)/C=C/O[C:1](C)=[O:2].C[NH2:3] → COC(=O)/C=C/O[C:1](C)([OH:2])[NH:3]C (addition): broken N3-H4; formed C1-N3, O2-H4; barrier 150 ± 4 kJ/mol; ΔE -13 ± 4 kJ/mol

CO[C:1](/C=C/OC(C)=O)=[O:2].C[NH2:3] → CO[C:1](/C=C/OC(C)=O)([OH:2])[NH:3]C (addition): broken N3-H4; formed C1-N3, O2-H4; barrier 179 ± 4 kJ/mol; ΔE 17 ± 4 kJ/mol

COC(=O)/[CH:2]=[CH:1]/OC(C)=O.N[CH3:3] → COC(=O)[CH2:2][CH:1](OC(C)=O)[CH2:3]N (addition): broken C3-H4; formed C1-C3, C2-H4; barrier 319 ± 4 kJ/mol; ΔE -110 ± 4 kJ/mol

CO[C:1](/C=C/OC(C)=O)=[O:2].N[CH3:3] → CO[C:1](/C=C/OC(C)=O)([OH:2])[CH2:3]N (addition): broken C3-H4; formed C1-C3, O2-H4; barrier 362 ± 4 kJ/mol; ΔE 19 ± 4 kJ/mol

* * *

COC(=O)/[CH:1]=C/S(C)(=O)=O.C[NH2:2] → COC(=O)[CH:1](C=S(C)(=O)[O-])[NH2+:2]C (addition): formed C1-N2; barrier 70 ± 4 kJ/mol; ΔE 50 ± 4 kJ/mol

COC(=O)/[CH:1]=C/S(C)(=O)=[O:2].C[NH2:3] → COC(=O)[CH:1](C=S(C)(=O)[OH:2])[NH:3]C (addition): broken N3-H4; formed C1-N3, O2-H4; barrier 107 ± 4 kJ/mol; ΔE 87 ± 4 kJ/mol

COC(/C=[CH:1]/S(C)(=O)=O)=[O:2].N[CH3:3] → CO/C(=C/[CH:1](S(C)(=O)=O)[CH2:3]N)[OH:2] (addition): broken C3-H4; formed C1-C3, O2-H4; barrier 226 ± 9 kJ/mol; ΔE -33 ± 4 kJ/mol

COC(=O)/[CH:1]=C/S(C)(=O)=[O:2].N[CH3:3] → COC(=O)[CH:1](C=S(C)(=O)[OH:2])[CH2:3]N (addition): broken C3-H4; formed C1-C3, O2-H4; barrier 287 ± 4 kJ/mol; ΔE 50 ± 4 kJ/mol

* * *

CO[C:1](/C=C/CO)=[O:2].C[NH2:3] → CO[C:1](/C=C/CO)([OH:2])[NH:3]C (addition): broken N3-H4; formed C1-N3, O2-H4; barrier 166 ± 3 kJ/mol; ΔE 17 ± 3 kJ/mol

COC(=O)/[CH:2]=[CH:1]/CO.C[NH2:3] → COC(=O)[CH:2]([CH2:1]CO)[NH:3]C (addition): broken N3-H4; formed C1-H4, C2-N3; barrier 205 ± 3 kJ/mol; ΔE -86 ± 3 kJ/mol

* * *

C=CC/C=C\[C:1](OC)=[O:2].C[NH2:3] → C=CC/C=C\[C:1](OC)([OH:2])[NH:3]C (addition): broken N3-H4; formed C1-N3, O2-H4; barrier 175 ± 3 kJ/mol; ΔE 23 ± 3 kJ/mol

* * *

CO[C:1](/C=C/CC#N)=[O:2].C[NH2:3] → CO[C:1](/C=C/CC#N)([OH:2])[NH:3]C (addition): broken N3-H4; formed C1-N3, O2-H4; barrier 166 ± 3 kJ/mol; ΔE 16 ± 3 kJ/mol

* * *

COC(=O)/[CH:2]=[CH:1]\C(F)F.C[BH2:3] → COC(=O)[CH:2]([CH2:1]C(F)F)[BH:3]C (addition): broken B3-H4; formed C1-H4, C2-B3; barrier -11 ± 3 kJ/mol; ΔE -162 ± 3 kJ/mol

C[BH2:3].C[O:2][C:1](=O)/C=C\C(F)F → C[O:2][BH:3]C.O=[CH:1]/C=C\C(F)F (exchange): broken C1-O2, B3-H4; formed C1-H4, O2-B3; barrier 52 ± 3 kJ/mol; ΔE -110 ± 3 kJ/mol

COC(/C=[CH:1]\C(F)F)=[O:2].C[BH2:3] → CO/C(=C/[CH:1](C(F)F)[BH:3]C)[OH:2] (addition): broken B3-H4; formed C1-B3, O2-H4; barrier 179 ± 3 kJ/mol; ΔE -66 ± 3 kJ/mol

C[BH2:4].C[O:2]C(/C=C\[CH:3](F)F)=[O:1] → C[O+:2](/C(=C/C=[C:3](F)F)[OH:1])[BH2-:4]C (addition): broken C3-H5; formed O1-H5, O2-B4; barrier 199 ± 3 kJ/mol; ΔE 63 ± 3 kJ/mol

COC(/[CH:1]=C\[CH:3](F)F)=[O:2].C[BH2:4] → C/[O+]=C(/[CH:1](C=[C:3](F)F)[BH2-:4]C)[OH:2] (addition): broken C3-H5; formed C1-B4, O2-H5; barrier 204 ± 3 kJ/mol; ΔE 58 ± 3 kJ/mol